Calculated barriers for different R in [R]COCOC with chloride (substitution at carbon) (gas phase, no zero-point energy; relative to the pair in contact; products in contact; lowest routes found; ±0.6 kcal/mol)

R = 4-cyanophenyl: COCOCc1ccc(C#N)cc1.[Cl-] → CCl.N#Cc1ccc(COC[O-])cc1

R,barrier / kcal/mol,reaction energy / kcal/mol
2-furyl,32.0,+24.8
vinyl,33.5,+26.9
methoxymethyl,38.9,+32.2
4-cyanophenyl,40.8,+30.8
cyclopropyl,42.5,+35.1
carboxy,44.4,+35.3
methylthio,46.2,+35.3